Lowest calculated barriers found (gas phase, electronic energies; products apart)

Reactant: NCC=C=C(F)C1CC1
Product: C#CC(F)C1CC1.C=N
Reaction energy: 107 ± 3 kJ/mol
Barrier: 227 ± 3 kJ/mol

Reactant: NCC=C=C(F)C1CC1
Product: NC/C=C1/CCC=C1F
Reaction energy: -160 ± 3 kJ/mol
Barrier: 228 ± 3 kJ/mol

Reactant: NCC=C=C(F)C1CC1
Product: C=C/C=C(F)\C=C/CN
Reaction energy: -97 ± 3 kJ/mol
Barrier: 232 ± 9 kJ/mol

Reactant: NCC=C=C(F)C1CC1
Product: F/C(=C\C1CN1)C1CC1
Reaction energy: -22 ± 3 kJ/mol
Barrier: 259 ± 3 kJ/mol

Reactant: NCC=C=C(F)C1CC1
Product: [NH3+]CC#C[C-](F)C1CC1
Reaction energy: 249 ± 3 kJ/mol
Barrier: 265 ± 3 kJ/mol

Reactant: NCC=C=C(F)C1CC1
Product: CC/C=C(\F)C#CCN
Reaction energy: -41 ± 3 kJ/mol
Barrier: 314 ± 3 kJ/mol

Reactant: NCC=C=C(F)C1CC1
Product: C1=CC1.NCCC#CF
Reaction energy: 289 ± 3 kJ/mol
Barrier: 359 ± 3 kJ/mol

Reactant: C=C[C@@](C)(C#N)[C@H](C)O
Product: C=CC(C)=C=N.CC=O
Reaction energy: 149 ± 3 kJ/mol
Barrier: 202 ± 3 kJ/mol

Reactant: C=C[C@@](C)(C#N)[C@H](C)O
Product: C=CC(C)(C#N)C=C.O
Reaction energy: 69 ± 3 kJ/mol
Barrier: 303 ± 3 kJ/mol

Reactant: C=C[C@@](C)(C#N)[C@H](C)O
Product: C=C[C@@]1(C)C(=N)O[C@H]1C
Reaction energy: 40 ± 3 kJ/mol
Barrier: 324 ± 3 kJ/mol

Reactant: C=C[C@@](C)(C#N)[C@H](C)O
Product: C#C.CC(=C=N)C(C)O
Reaction energy: 267 ± 3 kJ/mol
Barrier: 362 ± 3 kJ/mol

Reactant: C=C[C@@](C)(C#N)[C@H](C)O
Product: C=C[C@@]1(C)[C]NC[C@@H]1O
Reaction energy: 171 ± 3 kJ/mol
Barrier: 387 ± 3 kJ/mol